Isomers by computed energy, kcal/mol (gas phase, no zero-point energy; best shapes found; ±0.6 kcal/mol)

C=C1C(=O)O[C@@H](N)[C@@H]1F  0.0
CC(=C=O)C(F)NC=O  9.4
C/C(=C/F)C(=O)OC=N  14.4

CN/N=C(/F)C(C)=O  0.0
C=NNC(F)C(C)=O  5.0
CC1=C(F)NNCO1  14.0

N#CCC1C=CNC=C1  0.0
N#CC[C@@H]1[C@@H]2C=NC[C@@H]21  12.6
C=C=NC1C=CC=CN1  29.3
[C]1CC2C=CNC=C2N1  41.7

C#CCC1C=CNC=C1  0.0
C=C=CC1C=CC=CN1  1.5
C#CC[C@@H]1[C@@H]2C=NC[C@@H]21  11.8

C[C@@H](N)/C(=C/C=O)[C@@H](C)S  0.0
C=C([C@@H](C)N)[C@@](C)(S)C=O  2.1
C/C(S)=C(/C=C/O)C(C)N  6.3
C[C@@H](N)C1=C[C@H](O)[C@]1(C)S  12.2

C=C[C@@](C)(O)[C@H]1SC1=O  0.0
C=CC(C)(O)C(=S)C=O  0.7
C=CC(C)(O)C(S)=C=O  1.8
C[C@H]1[C@@]2(SC2=O)[C@]1(C)O  10.6
C/C(O)=C/COC#CS  35.9